Calculated relative energies of isomers, kcal/mol (electronic energies, gas phase; best shapes found; machine-learned potential)

isomer,energy
C=CCN(C)C(N)(N)[SiH2]F,0.0
C=CC[NH+](C)C(N)(N)[SiH-]F,37.0 ± 0.7
C=CCN(C)C(N)([NH3+])[SiH-]F,41.8 ± 0.7

---

isomer,energy
C=CC(=C=C=CO)CC,0.0
C=C=C(C#CCO)CC,11.6 ± 0.4
C=C=C(/C=C1\CO1)CC,15.8 ± 0.4
C=CC(=C=C1CO1)CC,18.8 ± 0.4

---

isomer,energy
C=C=C(C=N)C(C)C,0.0
C#CC(C=N)C(C)C,5.4 ± 0.6
C#CC1(C(C)C)CN1,17.8 ± 0.6
C=C1N2CC12C(C)C,25.6 ± 0.6

---

isomer,energy
C=CCC(OBC=O)C(=O)C=S,0.0
C=CCC1SO/C1=C\OBC=O,28.8 ± 0.9
C=CC[BH-](C=O)/[O+]=C/C12[CH-][S+]1O2,47.0 ± 0.8
O=C[BH-]1CC2C[O+]1C=C1OSC12,100.1 ± 2.2

---

isomer,energy
O=CNC(=O)C(=O)Cl,0.0
O=C1NC(C(=O)Cl)O1,10.1 ± 0.6
O=CO/N=C\C(=O)Cl,50.5 ± 0.6
O=C1O[C@@H]2ON2[C@@H]1Cl,58.6 ± 0.6
O=CN1OC1C(=O)Cl,71.7 ± 0.6
O=C(Cl)[C@@H]1O[C@@H]2ON21,87.5 ± 0.6
O=C(Cl)C1OC=[N+]1[O-],91.4 ± 0.6

---

isomer,energy
CC#Cc1ccc(CC)o1,0.0
CC#CC#CCC(=O)CC,26.5 ± 0.4
CC#CC1=C=CC(CC)O1,70.4 ± 0.4

---

isomer,energy
CC(C)=C(C)/C(C)=C\N,0.0
C/C(C=N)=C(\C)C(C)C,0.3 ± 0.6
CC1=C(C)C(C)(C)C1N,6.0 ± 0.7

---

isomer,energy
C[C@@H]1C[C@@H](Cl)[C@H](C)O1,0.0
C/C=C(\Cl)CC(C)O,10.1 ± 0.6
C/C=C\[C@@H](Cl)[C@H](C)O,11.0 ± 0.6
C=CC[C@@H](Cl)[C@H](C)O,12.3 ± 0.6
C=C[C@H](Cl)C[C@@H](C)O,13.7 ± 0.6

---

isomer,energy
OCONC(=S)Br,0.0
OCO/N=C(/S)Br,0.8 ± 0.5
SC1(Br)NOCO1,4.8 ± 0.5

---

isomer,energy
C=C1CC(Cl)=C1NN,0.0
C=C=C(NN)C(=C)Cl,9.9 ± 0.6
C#C/C(NN)=C(/C)Cl,10.1 ± 0.6